[1,2] hydrogen shift, calculated (gas phase, no zero-point energy; closed-shell steps only; ±0.5 kcal/mol)

reaction energy, barrier in kcal/mol
FC#CCCF → F[C]/C=C\CF: +24.4, 76.7
CN(C)[C@@H]1C[C@@H]1[SiH3] → [CH2-][NH+](C)C1CC1[SiH3]: +62.7, 81.5
CN=C=C=NC#CO → CN=C=C=[N+]=C=C[O-]: -17.5, 54.7
CCC/C(C)=C\SC → CCCC(C)[C]SC: +45.4, 63.9
CC[SiH]1CS1 → CC[Si-]1C[SH+]1: +34.6, 42.4
COCCC(C)N → [CH2-][OH+]CCC(C)N: +83.7, 89.0